Computed activation energies (gas phase, no zero-point energy; relative to separate molecules; machine-learned potential)

reactant: N=C/C=N/O.PSCS
product: ON/C=C\NSCSP
barrier: 37.1 ± 0.6 kcal/mol

reactant: N=C/C=N/O.PSCS
product: N=CC(NO)SCSP
barrier: 42.0 ± 0.7 kcal/mol

reactant: C=CN1C(C(=C)N)=NCC1Cl
product: C=CN1C(C(=C)[NH-])=[NH+]CC1Cl
barrier: 41.5 ± 0.8 kcal/mol

reactant: C=CN1C(C(=C)N)=NCC1Cl
product: NC1=C2N=CC(Cl)N2CCC1
barrier: 72.5 ± 0.8 kcal/mol

reactant: ClC1(Cl)C=C1.SC1=C(OCl)C1
product: S=C1C[C@]1(OCl)[C@H]1CC1(Cl)Cl
barrier: 18.8 ± 0.8 kcal/mol

reactant: CC1C2=CP21.O=CC=C1CC1
product: CC1=C2C(C3(CC=O)CC3)P12
barrier: 14.1 ± 0.8 kcal/mol

reactant: CC1C2=CP21.O=CC=C1CC1
product: CC1=C2[C@H]([C@H](C=O)C3CC3)P12
barrier: 19.0 ± 0.8 kcal/mol

reactant: CC1C2=CP21.O=CC=C1CC1
product: CC1=C2[C@H]([C@H](O)C=C3CC3)P12
barrier: 23.3 ± 0.8 kcal/mol

reactant: FCC12C=C1NOC2
product: FCC1=C[C]NOC1
barrier: 6.6 ± 0.6 kcal/mol

reactant: FCC12C=C1NOC2
product: C=O.N=C1C=C1CF
barrier: 12.9 ± 0.6 kcal/mol

reactant: C/N=C(\Cl)C(C)C(C)=O
product: C=C1O[C@](Cl)(NC)[C@@H]1C
barrier: 51.7 ± 0.7 kcal/mol

reactant: C/N=C(\Cl)C(C)C(C)=O
product: CN/C(Cl)=C(/C)C(C)=O
barrier: 58.5 ± 0.6 kcal/mol

reactant: C/N=C(\Cl)C(C)C(C)=O
product: C/N=C(Cl)/C(C)=C(\C)O
barrier: 65.8 ± 0.6 kcal/mol

reactant: C/N=C(\Cl)C(C)C(C)=O
product: C=N[C@]1(Cl)[C@H](C)[C@]1(C)O
barrier: 68.1 ± 0.7 kcal/mol

reactant: C#CO/C(C)=C(\O)CCC
product: C=C1OC(C)=C(CCC)O1
barrier: 37.7 ± 0.4 kcal/mol

reactant: C#CO/C(C)=C(\O)CCC
product: C=C=C(O)CCC.C=C=O
barrier: 42.6 ± 0.4 kcal/mol

reactant: C#CO/C(C)=C(\O)CCC
product: CCC[C@]1(O)[C@H]2[C]O[C@]21C
barrier: 55.0 ± 0.4 kcal/mol

reactant: CC(C)[C@H]1C[C@H]1OCO
product: C=O.CC(C)[C@H]1C[C@H]1O
barrier: 51.0 ± 0.4 kcal/mol

reactant: CC(C)[C@H]1C[C@H]1OCO
product: C=C(CC(C)C)OCO
barrier: 74.5 ± 2.0 kcal/mol